Calculated reactions, lowest barriers found (gas phase, electronic energies; reactants and products apart; closed-shell steps only)

# COC(=N)C=O.O=c1so/c(=N\O)s1

| product | barrier (kJ/mol) | reaction energy (kJ/mol) | kind |
|---|---|---|---|
| CO[C@](N)(C=O)[C@]1(N=O)OSC(=O)S1 | 124 ± 4 | +31 ± 4 | addition |
| CO/C(C=O)=N\C(=O)S/C(=N/O)OS | 165 ± 4 | +22 ± 4 |  |
| COC(=N)COC1(N=O)OSC(=O)S1 | 205 ± 4 | +29 ± 4 | addition |
| COC(=C=O)NC1(NO)OSC(=O)S1 | 241 ± 4 | +55 ± 4 | addition |

# C/C=C(/C)N[SiH3]

| product | barrier (kJ/mol) | reaction energy (kJ/mol) | kind |
|---|---|---|---|
| CC/C(C)=[NH+]/[SiH2-] | 269 ± 2 | +113 ± 2 | [1,4] hydrogen shift |
| CC/C(C)=N/[SiH3] | 290 ± 2 | +4 ± 2 | [1,3] hydrogen shift |
| CC1=CC[SiH2]N1.[H][H] | 307 ± 2 | +47 ± 2 | loss of hydrogen |
| C=C(CC)N[SiH3] | 313 ± 2 | +3 ± 2 | [1,3] hydrogen shift |
| C/C=C(\N)C[SiH3] | 341 ± 2 | +54 ± 2 |  |
| [CH2-]/C(=C/C)[NH2+][SiH3] | 342 ± 2 | +296 ± 2 | [1,3] hydrogen shift |

# NCN1CNCOC1=O

| product | barrier (kJ/mol) | reaction energy (kJ/mol) | kind |
|---|---|---|---|
| C=N.OC1=NCNCO1 | 169 ± 3 | +138 ± 3 |  |
| NCOC1=NCNCO1 | 224 ± 3 | +56 ± 3 | [1,3] shift of a group |
| C=NCNCN.O=C=O | 265 ± 3 | +48 ± 3 | loss of carbon dioxide |
| OC12NCN1CNCO2 | 295 ± 3 | +135 ± 3 |  |